Calculated reaction energies (gas phase, electronic energies; products apart; closed-shell steps only)

reaction, reaction energy (kcal/mol)
ClC1=CCCO1>>O=C(Cl)C1CC1  -8 ± 1
ClC1=CCCO1>>ClC1=[O+][CH-]CC1  45 ± 2
CCC/C(F)=C(\C)C=O>>C=C.C=C(F)C(C)C=O  32 ± 1
CCC/C(F)=C(\C)C=O>>CC1=COCCCC1F  5 ± 1
CCC/C(F)=C(\C)C=O>>CC[C@H]1[C@@H](F)[C@@]1(C)C=O  14 ± 1
CCC/C(F)=C(\C)C=O>>CC(C=O)C1(F)CCC1  7 ± 1